Computed barriers for different R in [R]C[Si](C)(C)Cl with methylborane (gas phase, electronic energies; reactants and products apart; lowest routes found; ±0.6 kcal/mol)

R = mercapto: BC.C[Si](C)(Cl)CS → CBC[Si](C)(Cl)CS.[H][H]

| R | barrier relative to R = H (kcal/mol) | reaction energy (kcal/mol) |
|---|---|---|
| difluoromethyl | -0.1 | -1.5 |
| methyl | 0.0 | -2.1 |
| H | 0.0 | -2.0 |
| isopropenyl | +0.5 | -1.6 |
| ethynyl | +1.9 | -2.0 |
| mercapto | +2.2 | -1.7 |
(R = H: 22.3 kcal/mol)